Calculated reactions, lowest barriers found (electronic energies, gas phase; products apart)

reaction, barrier, reaction energy (kcal/mol)
CNCSO >> C=NC.OS  45.9 ± 0.4  23.3 ± 0.3
CNCSO >> CNC=S.O  58.4 ± 0.4  -16.4 ± 0.3
CNCSO >> CNC=S=O.[H][H]  60.8 ± 0.4  21.3 ± 0.3
CNCSO >> CN1CS1.O  63.6 ± 2.0  14.8 ± 0.3
CC([SiH3])COC(=N)Br >> C=C(C)[SiH3].NC(=O)Br  48.4 ± 0.6  -2.6 ± 0.6
CC([SiH3])COC(=N)Br >> C[C@@H]1CO[C@@H](Br)N[SiH2]1  58.3 ± 0.6  -27.9 ± 0.6
CC([SiH3])COC(=N)Br >> CC([SiH3])CO.N#CBr  76.9 ± 0.6  23.2 ± 0.6